[1,5] hydrogen shift, calculated (electronic energies, gas phase; closed-shell steps only; from a machine-learned potential, ±0.6 kcal/mol)

(barrier; kcal/mol)
- CC/C(Cl)=C1/SN=C1C → C/C=C(/Cl)C1=C(C)NS1: 96.3
- CC(=S)C1=C/C(=N/[SiH3])C1 → CC(=S)C1=CC(N[SiH3])=C1: 98.7
- CC=C=C=C(N)SCC → C=CC#CC(N)SCC: 66.3
- CC#CC(S)=C=S → C=C=C=C(S)C=S: 70.6
- Nc1ccccc1 → N=C1C=CCC=C1: 107.9
- CCC(=[OH+])[BH-](Cl)C(C)=O → CCC(=O)[BH-](Cl)C(C)=[OH+]: 0.5